Calculated barriers (gas phase, no zero-point energy; relative to separate molecules; machine-learned potential)

reactant: CN[C@:1]12C[C@H:4]1[O:3][CH2:2]2
product: CN[C:1](C[CH:4]=[O:3])=[CH2:2]
bonds: broken C1-C4, C2-O3
barrier: 40.7 ± 2.1 kcal/mol

reactant: CN[C@@:1]12CO[C@@H:2]1[CH2:3]2
product: CN[CH:1]1CO[CH:2]=[CH:3]1
bonds: broken C1-C2, C3-H4; formed C1-H4
barrier: 47.5 ± 2.1 kcal/mol

reactant: CN[C@@:1]12C[O:2][C@@H:3]1[CH2:4]2
product: CN[C:1]1([CH:3]=[CH2:4])C[O:2]1
bonds: broken C1-C4, O2-C3; formed C1-O2
barrier: 49.6 ± 2.1 kcal/mol

reactant: CN[C@:1]12C[C@H:4]1[O:3][CH2:2]2
product: CN[C:1]1=[CH:4]C1.[CH2:2]=[O:3]
bonds: broken C1-C2, O3-C4
barrier: 68.6 ± 2.1 kcal/mol

reactant: C[NH:1][C@:2]12CO[C@H]1[CH2:3]2
product: C/[N:1]=[C:2]1/COC1[CH3:3]
bonds: broken N1-H4, C2-C3; formed C3-H4
barrier: 84.0 ± 0.5 kcal/mol

reactant: C[NH:1][C@:2]12C[C@H]1O[CH2:3]2
product: C/[N:1]=[C:2]1/CC1O[CH3:3]
bonds: broken N1-H4, C2-C3; formed C3-H4
barrier: 97.7 ± 0.5 kcal/mol

reactant: C=C1N=CCC[C:1]1(NC)[Br:2]
product: C=C1N=CCC/[C:1]1=[NH+]/C.[Br-:2]
bonds: broken C1-Br2
barrier: 12.6 ± 0.8 kcal/mol

reactant: CNC1(Br)C[CH2:2]C=NC1=[CH2:1]
product: CNC1(Br)C[CH:2]=CN=C1[CH3:1]
bonds: broken C2-H3; formed C1-H3
barrier: 63.5 ± 0.7 kcal/mol

reactant: CC(C1CC1)[NH2:1].C[C:2](CC#N)=[NH:3]
product: C[C@H](C1CC1)[NH:1][C@:2](C)(CC#N)[NH2:3]
bonds: broken N1-H4; formed N1-C2, H4-N3
barrier: 37.9 ± 0.9 kcal/mol

reactant: C[C:2](CC#N)=[NH:3].C[CH:1](N)C1CC1
product: C[C@@:1](N)(C1CC1)[C@:2](C)(CC#N)[NH2:3]
bonds: broken C1-H4; formed C1-C2, H4-N3
barrier: 80.7 ± 0.9 kcal/mol